Lowest calculated barriers found (electronic energies, gas phase; relative to the pair in contact; products in contact; closed-shell steps only; machine-learned potential)

reaction, barrier, reaction energy (kcal/mol)
O=[N+]=O.OC1C=CCC1>>O=[N+]([O-])C1CCC(=[OH+])C1,1.6 ± 0.6,-47.9 ± 0.7
O=[N+]=O.OC1C=CCC1>>O=[N+]1O[C@@H]2CC[C@@H](O)[C@@H]21,12.8 ± 0.7,-34.7 ± 0.6
Cc1ccc(C2C=CCC2)cc1.[Br-]>>Cc1ccc([CH-]CC/C=C/Br)cc1,79.0 ± 0.9,64.3 ± 1.0
CC#[O+].CC1C=CCC1>>CC(=[OH+])[C@@H]1C=CC[C@@H]1C,3.4 ± 0.4,-20.6 ± 0.4
CC#[O+].CC1C=CCC1>>CC1=[O+][C@@H]2C[C@H](C)[C@H]1C2,6.7 ± 0.4,-31.6 ± 0.4
CC#[O+].CC1C=CCC1>>CC(=[OH+])[C@@H]1[C@@H]2C[C@H](C)[C@@H]21,32.5 ± 0.4,10.8 ± 0.4
FC(F)C1C=CCC1.[OH3+]>>[OH2+][C@@H]1CCC[C@@H]1C(F)F,11.0 ± 0.6,-7.2 ± 0.6
CC1C=CCC1.[O-]O>>C[C@@H]1CC[C@H](O[O-])C1,6.0 ± 0.3,-15.3 ± 0.3
CC1C=CCC1.[O-]O>>C[C@@H]1CC[C@@H]2O[C@H]12.[OH-],12.9 ± 0.3,-42.0 ± 0.4
CC1C=CCC1.[O-]O>>C[C@@H]1CC[C@@H](O[O-])C1,38.8 ± 0.3,-15.5 ± 0.3
CC1C=CCC1.[O-]O>>C=C/C=C\[CH-]C.OO,45.9 ± 0.4,5.9 ± 0.3
CC1C=CCC1.[O-]O>>C[CH-]/C=C\CCOO,53.0 ± 0.3,19.8 ± 0.3
CC1C=CCC1.[O-]O>>OOC1C=CCC1.[CH3-],59.3 ± 0.3,45.5 ± 0.4
CC(=O)OC1C=CCC1.O=[N+]=O>>CC(=O)O[C@@H]1CC=C[C@@H]1[N+](=O)O,2.5 ± 0.9,-34.5 ± 0.8
C1=CCCC1.C=[OH+]>>OCC1C[CH+]CC1,2.9 ± 0.3,-3.6 ± 0.3
C1=CCCC1.C=[OH+]>>C1=CCC[CH+]1.CO,15.7 ± 0.3,-4.8 ± 0.3
CC(=O)OC1C=CCC1.C[O-]>>C=C([O-])OC1C=CCC1.CO,1.4 ± 0.4,-8.2 ± 0.4
CC(=O)OC1C=CCC1.C[O-]>>CC(=O)OC1[C-]=CCC1.CO,10.1 ± 0.4,9.5 ± 0.4
CC(=O)OC1C=CCC1.C[O-]>>CC(=O)OC1C=[C-]CC1.CO,10.8 ± 0.4,10.2 ± 0.4
CC(=O)OC1C=CCC1.C[O-]>>CC(=O)[O-].COC1C=CCC1,16.6 ± 0.4,-30.3 ± 0.4
CC(=O)OC1C=CCC1.C[O-]>>CO.[CH-]=CC(C=C)OC(C)=O,52.8 ± 0.5,34.5 ± 0.4
CC#[O+].COCC1C=CCC1>>COC[C@@H]1CC=C[C@H]1C(C)=[OH+],2.8 ± 0.4,-31.8 ± 0.5
CC#[O+].COCC1C=CCC1>>COC[C@@H]1C=CC[C@@H]1C(C)=[OH+],54.5 ± 0.4,-26.7 ± 0.4
C1=CC(c2cccs2)CC1.C=[NH2+]>>[NH2+]=C[C@@H]1CC[C@@H](c2cccs2)C1,15.6 ± 0.8,-33.2 ± 0.8
C1=CC(c2ccco2)CC1.[Cl-]>>ClC1C=CCC1.[c-]1ccco1,70.7 ± 0.8,64.5 ± 0.8
C1=CC(c2ccco2)CC1.[Cl-]>>C=CC/C=C/c1ccco1.[Cl-],94.2 ± 0.8,14.2 ± 0.8
C1=CC(c2ccco2)CC1.[Cl-]>>[CH-]=CC(CCCl)c1ccco1,105.1 ± 2.1,72.1 ± 0.8
O=CC1C=CCC1.[Br-]>>[O-]/C=C/C=C\CCBr,48.9 ± 0.6,32.8 ± 0.6
O=CC1C=CCC1.[Br-]>>C=C.[O-]/C=C\C=C/Br,81.5 ± 0.8,52.3 ± 0.6